Computed reactions, easiest found (electronic energies, gas phase; reactants and products apart; closed-shell steps only; from a machine-learned potential)

reactant: CC1=NCN1O.O=C1N=CC1S
product: CC1=NCN1O[C@@]1(O)N=C[C@@H]1S
barrier: 36.9 ± 0.8 kcal/mol
reaction energy: -13.2 ± 0.9 kcal/mol

reactant: CC1=NCN1O.O=C1N=CC1S
product: C[C@@]1([C@@]2(O)N=C[C@@H]2S)N=CN1O
barrier: 41.8 ± 0.9 kcal/mol
reaction energy: -12.9 ± 0.8 kcal/mol

reactant: CC1=NCN1O.O=C1N=CC1S
product: CC1=NCN1OC(=O)C(S)C=N
barrier: 46.6 ± 0.8 kcal/mol
reaction energy: -34.9 ± 0.9 kcal/mol

* * *

reactant: C=C1O[C@@H](F)C(=N)[C@H]1Br
product: C=C1[OH+]C(F)C([NH-])=C1Br
barrier: 79.4 ± 0.6 kcal/mol
reaction energy: 60.0 ± 0.6 kcal/mol

reactant: C=C1O[C@@H](F)C(=N)[C@H]1Br
product: C=C1OC(F)=C(N)C1Br
barrier: 82.6 ± 0.6 kcal/mol
reaction energy: 3.5 ± 0.7 kcal/mol

reactant: C=C1O[C@@H](F)C(=N)[C@H]1Br
product: C/C(=C/Br)OC(F)C#N
barrier: 85.0 ± 0.7 kcal/mol
reaction energy: 9.0 ± 0.6 kcal/mol

reactant: C=C1O[C@@H](F)C(=N)[C@H]1Br
product: C#C[C@H](Br)C(=N)[C@@H](O)F
barrier: 85.4 ± 0.6 kcal/mol
reaction energy: 21.6 ± 0.6 kcal/mol

reactant: C=C1O[C@@H](F)C(=N)[C@H]1Br
product: N=C1[C@@H](Br)C(=O)C[C@H]1F
barrier: 88.0 ± 0.6 kcal/mol
reaction energy: -11.9 ± 0.6 kcal/mol

reactant: C=C1O[C@@H](F)C(=N)[C@H]1Br
product: C=C(CBr)OC(F)C#N
barrier: 96.8 ± 0.7 kcal/mol
reaction energy: 5.3 ± 0.6 kcal/mol

* * *

reactant: C=C1NC=NC12CSC(=O)O2
product: O=C1OCc2[nH]cnc2CS1
barrier: 31.9 ± 0.8 kcal/mol
reaction energy: -3.7 ± 0.8 kcal/mol

reactant: C=C1NC=NC12CSC(=O)O2
product: CC1=NC=NC12CSC(=O)O2
barrier: 74.7 ± 0.8 kcal/mol
reaction energy: -0.4 ± 0.8 kcal/mol

* * *

reactant: CNN[C@@H](C)NO[C@H](C)N
product: CC=N.CNNC(C)NO
barrier: 59.7 ± 0.7 kcal/mol
reaction energy: 15.7 ± 0.7 kcal/mol

reactant: CNN[C@@H](C)NO[C@H](C)N
product: CC(=N)NOC(C)N.CN
barrier: 64.5 ± 2.1 kcal/mol
reaction energy: -19.1 ± 0.7 kcal/mol

reactant: CNN[C@@H](C)NO[C@H](C)N
product: CC(N)O.CNNC(C)=N
barrier: 65.8 ± 0.7 kcal/mol
reaction energy: -35.4 ± 0.7 kcal/mol

reactant: CNN[C@@H](C)NO[C@H](C)N
product: C=N.C[C@H](N)NO[C@H](C)N
barrier: 70.3 ± 2.1 kcal/mol
reaction energy: -9.3 ± 0.7 kcal/mol

reactant: CNN[C@@H](C)NO[C@H](C)N
product: C=CONC(C)NNC.N
barrier: 80.0 ± 0.7 kcal/mol
reaction energy: 18.4 ± 0.7 kcal/mol

* * *

reactant: NC#CC(=O)S.NC#CNCO
product: NC#CC(O)(S)NC#CNCO
barrier: 50.7 ± 0.8 kcal/mol
reaction energy: 2.5 ± 0.8 kcal/mol

* * *

reactant: CC1=NSC(C)(C)OC1
product: C=C(C)N=S.CC(C)=O
barrier: 48.9 ± 0.6 kcal/mol
reaction energy: 35.7 ± 2.1 kcal/mol

reactant: CC1=NSC(C)(C)OC1
product: CC(C)=[O+]C/C(C)=N\[S-]
barrier: 59.8 ± 2.1 kcal/mol
reaction energy: 56.6 ± 2.1 kcal/mol

reactant: CC1=NSC(C)(C)OC1
product: C=C1COC(C)(C)SN1
barrier: 67.8 ± 0.6 kcal/mol
reaction energy: 11.3 ± 0.6 kcal/mol

reactant: CC1=NSC(C)(C)OC1
product: C=C(C)S/N=C(/C)CO
barrier: 69.4 ± 0.6 kcal/mol
reaction energy: 14.6 ± 0.6 kcal/mol

* * *

reactant: C=C(COC)N(C)C
product: C=C(C)N(C)C.C=O
barrier: 52.6 ± 0.6 kcal/mol
reaction energy: 7.4 ± 0.6 kcal/mol

reactant: C=C(COC)N(C)C
product: C.C=C(C=O)N(C)C
barrier: 88.7 ± 2.1 kcal/mol
reaction energy: -4.0 ± 0.6 kcal/mol

* * *

reactant: C[C@@]1(N[SiH3])CC[C@@H]1C=O
product: C/C(CC/C=C\O)=N/[SiH3]
barrier: 31.9 ± 0.6 kcal/mol
reaction energy: 2.0 ± 0.6 kcal/mol

reactant: C[C@@]1(N[SiH3])CC[C@@H]1C=O
product: C/C(=C\C/C=C\O)N[SiH3]
barrier: 40.7 ± 0.6 kcal/mol
reaction energy: 1.1 ± 0.6 kcal/mol

reactant: C[C@@]1(N[SiH3])CC[C@@H]1C=O
product: C=C(CC/C=C/O)N[SiH3]
barrier: 42.5 ± 0.6 kcal/mol
reaction energy: 2.9 ± 0.6 kcal/mol

reactant: C[C@@]1(N[SiH3])CC[C@@H]1C=O
product: C/C(=C/C=O)N[SiH3].C=C
barrier: 63.7 ± 0.7 kcal/mol
reaction energy: 7.1 ± 0.6 kcal/mol

reactant: C[C@@]1(N[SiH3])CC[C@@H]1C=O
product: C=C1CCC1C=O.N[SiH3]
barrier: 76.8 ± 0.6 kcal/mol
reaction energy: 21.5 ± 0.6 kcal/mol

* * *

reactant: C/C=C(\C)C(S)=C(C)C
product: CC1=C(S)C(C)(C)C1C
barrier: 37.9 ± 0.6 kcal/mol
reaction energy: 2.7 ± 0.6 kcal/mol

reactant: C/C=C(\C)C(S)=C(C)C
product: C=CC(C)=C=C(C)C.S
barrier: 77.5 ± 0.7 kcal/mol
reaction energy: 31.2 ± 0.6 kcal/mol

* * *

reactant: OCPC(F)F
product: C=PC(F)F.O
barrier: 47.7 ± 0.4 kcal/mol
reaction energy: 11.1 ± 0.4 kcal/mol

reactant: OCPC(F)F
product: C=O.FC(F)P
barrier: 57.8 ± 0.4 kcal/mol
reaction energy: 20.1 ± 0.4 kcal/mol

reactant: OCPC(F)F
product: F.OC/P=C\F
barrier: 59.6 ± 0.4 kcal/mol
reaction energy: 17.6 ± 0.4 kcal/mol

reactant: OCPC(F)F
product: F.OC/P=C/F
barrier: 60.8 ± 0.4 kcal/mol
reaction energy: 18.3 ± 0.4 kcal/mol

reactant: OCPC(F)F
product: C=[PH](O)C(F)F
barrier: 67.9 ± 0.4 kcal/mol
reaction energy: 5.4 ± 0.4 kcal/mol

* * *

reactant: C=CC(=C)NOCC(C)(C)N
product: C=CC(C)=N.CC(C)(N)C=O
barrier: 30.5 ± 0.8 kcal/mol
reaction energy: -32.2 ± 0.8 kcal/mol

* * *

reactant: C=C(CC)C(=C)C(C)=C(C)C
product: C=C(C)/C(C)=C(\C)C(=C)CC
barrier: 65.4 ± 2.0 kcal/mol
reaction energy: 2.4 ± 0.4 kcal/mol